Lowest calculated barriers found (electronic energies, gas phase; reactants and products apart; closed-shell steps only)

Reactions of CBC#CC(C)C
- CB1C=C1C(C)C: energy change -28 ± 2 kJ/mol   barrier 287 ± 9 kJ/mol
- CC(C)/C=C1\BC1: energy change 110 ± 2 kJ/mol   barrier 293 ± 2 kJ/mol
- CB=C[C@@H]1C[C@H]1C: energy change 89 ± 2 kJ/mol   barrier 348 ± 2 kJ/mol
- C#CBC.C=CC: energy change 124 ± 2 kJ/mol   barrier 448 ± 2 kJ/mol  (loss of propene)
- CBC#CCCC: energy change 3 ± 2 kJ/mol   barrier 525 ± 2 kJ/mol
Reactions of C#C[C@@H]1N[C@@H]1OC(C)=O
- C#CC(C=N)OC(C)=O: energy change -49 ± 3 kJ/mol   barrier 209 ± 3 kJ/mol
- CC(=O)C=C=CNC=O: energy change -118 ± 3 kJ/mol   barrier 215 ± 3 kJ/mol
- C#C/C=C(/N)OC(C)=O: energy change -85 ± 3 kJ/mol   barrier 232 ± 3 kJ/mol
Reactions of NC(=O)[C@@H]1N[C@H]1F
- N/C([O-])=C/[NH+]=C/F: energy change 76 ± 2 kJ/mol   barrier 168 ± 2 kJ/mol  (ring opening)
- N[C@@]1(O)[C@H]2[C@H](F)N21: energy change 179 ± 2 kJ/mol   barrier 244 ± 2 kJ/mol
- F.NC(=O)C1C=N1: energy change 95 ± 2 kJ/mol   barrier 261 ± 2 kJ/mol  (loss of hydrogen fluoride)
- N=CC(F)C(N)=O: energy change -43 ± 2 kJ/mol   barrier 304 ± 2 kJ/mol
- F.NC(=O)C1=CN1: energy change 236 ± 2 kJ/mol   barrier 343 ± 2 kJ/mol  (loss of hydrogen fluoride)
Reactions of C/C=C(\F)OC.CO/C=C(\C)S
- CC[C@@](F)(OC)[C@H](OC)C(C)=S: energy change -115 ± 4 kJ/mol   barrier 92 ± 4 kJ/mol  (addition)
- CO[C@@H](F)[C@H](C)[C@H](OC)C(C)=S: energy change -117 ± 4 kJ/mol   barrier 126 ± 4 kJ/mol  (addition)